Computed reactant, transition state and product (gas phase, electronic energies; machine-learned potential, ±0.9 kcal/mol)

O=C1OC2=[O+]CC[BH-]2P23=C1C2O3 → O=C1OCC[B-]12P1OCC12C#[O+]

18
reactant, positions in Å
O 0.07 0.81 -3.50
C 0.09 0.23 -2.47
C 1.03 -0.65 -1.85
C 2.38 -0.52 -1.73
O 2.71 -1.20 -0.62
P 1.03 -1.63 -0.32
H 3.15 0.01 -2.28
O -1.10 0.44 -1.61
C -0.98 0.33 -0.33
B 0.25 -0.09 0.62
C -0.59 -0.30 2.00
C -1.85 0.51 1.77
O -2.07 0.58 0.30
H 1.06 0.81 0.59
H -0.07 0.05 2.89
H -0.85 -1.35 2.16
H -1.75 1.54 2.08
H -2.77 0.09 2.16

18
transition state, 37.9 kcal/mol above the reactant
O -0.03 0.26 -4.05
C 0.42 -0.18 -3.09
C 1.00 -0.79 -2.07
C 2.03 -0.36 -1.15
O 2.19 -1.45 -0.37
P 0.53 -1.88 -0.66
H 2.87 0.30 -1.33
O -1.51 0.90 -1.45
C -1.25 0.60 -0.31
B -0.01 -0.22 0.31
C -0.22 -0.05 1.88
C -1.65 0.48 1.98
O -2.07 1.00 0.70
H 1.15 0.36 -0.21
H 0.49 0.69 2.27
H -0.09 -0.96 2.47
H -1.76 1.30 2.69
H -2.35 -0.31 2.25

18
product, -6.1 kcal/mol relative to the reactant
O 0.24 0.87 -3.38
C 0.54 0.41 -2.38
C 0.87 -0.09 -1.18
C 2.29 -0.46 -0.71
O 2.02 -1.76 -0.16
P 0.41 -1.91 -0.65
H 3.00 -0.55 -1.53
O -2.18 -0.03 -1.65
C -1.73 0.02 -0.52
B -0.25 -0.24 0.01
C -0.24 0.44 1.44
C -1.74 0.35 1.77
O -2.50 0.40 0.53
H 2.66 0.21 0.06
H 0.05 1.49 1.38
H 0.36 -0.03 2.21
H -2.11 1.16 2.38
H -1.97 -0.60 2.25

Bond lengths, start to saddle to product (Å; atoms in order): C2–O8 1.48, 2.76, 2.85; C4–P6 2.24, 2.19, 2.37; B10–H14 1.21, 1.39, 2.95; C3–B10 2.65, 2.65, 1.64; C4–H14 2.98, 1.48, 1.09